Isomers, calculated energies in kJ/mol (electronic energies, gas phase; best shapes found; machine-learned potential)

CC(=O)NCP(C)(C)=O < CC(=O)NC=P(C)(C)O < CP1(C)(O)CNC(=O)C1 < C=C1NCP(C)(C)(O)O1 < C=P(C)(O)CNC(C)=O
0, 128 ± 3, 147 ± 3, 152 ± 3, 155 ± 3

C/C(=C\N=C=O)C/C=P/CS < CC1=C=NC(=O)P(CS)CC1 < C=C1CCP(CS)C2(O)N=C12
0, 41 ± 3, 136 ± 3

N=C1CSCC1(N)F < CC1=NSCC1(N)F < CC(=N)C(N)(F)C=S < C=C1NSCC1(N)F < NC1=C(CF)NSC1 < C[C@@]12NSC[C@]1(F)N2
0, 8 ± 2, 71 ± 2, 73 ± 2, 90 ± 2, 127 ± 2

BC(=C)N < BC(C)=N < NC1BC1 < B=C(C)N < BC(=[CH-])[NH3+]
0, 17 ± 1, 89 ± 1, 115 ± 1, 258 ± 1